Calculated reactions, lowest barriers found (electronic energies, gas phase; products apart)

**CCSC(Cl)=C=N**

| product | barrier (kcal/mol) | reaction energy (kcal/mol) |
|---|---|---|
| C=C.N=CC(=S)Cl | 47.6 ± 0.5 | 12.9 ± 0.5 |
| CCSC1(Cl)C=N1 | 64.0 ± 0.5 | 13.6 ± 0.5 |
| CC=S.N=C=CCl | 70.7 ± 0.7 | 24.1 ± 0.5 |
| CCC(=N)C(=S)Cl | 73.1 ± 2.1 | -16.8 ± 0.5 |
| C=C.N=C=C(S)Cl | 77.0 ± 0.5 | 28.4 ± 0.5 |